Loss of ethanol: 10 computed examples (gas phase, electronic energies; products apart; closed-shell steps only; from a machine-learned potential)

(reaction energy; kJ/mol)
OCCB(O)O>>CCO.O=BO  107 ± 2
CC(O)C(N)=O>>CCO.N=C=O  83 ± 2
OCCC(O)c1ccc(Cl)cc1>>CCO.O=Cc1ccc(Cl)cc1  49 ± 4
NC(=O)CCO>>CCO.N=C=O  78 ± 2
C=CCCC(O)CCO>>C=CCCC=O.CCO  63 ± 2
OCCC(O)c1cccs1>>CCO.O=Cc1cccs1  51 ± 3
CC(O)[Si](C)(C)C>>C=[Si](C)C.CCO  206 ± 2
COCCC(O)CCO>>CCO.COCCC=O  62 ± 2
OCCC(O)CF>>CCO.O=CCF  75 ± 2
CC(O)CN>>C=N.CCO  116 ± 2